Isomers by computed energy, eV (gas phase, electronic energies; best shapes found; from a machine-learned potential)

isomer,energy
C=NC1(CC)CC[SiH2]C1,0.00
C=CC(CC)(C[SiH3])N=C,1.09 ± 0.03
CC[C@]1(C[SiH3])[C@H]2CCN21,1.70 ± 0.03

---

isomer,energy
N#Cc1ccc(C/C([O-])=C\CCO)cc1,0.00
N#Cc1ccc(/C=C(\O)[CH-]CCO)cc1,0.36 ± 0.05
N#Cc1ccc(C/C(O)=[C-]\CCO)cc1,1.60 ± 0.05

---

isomer,energy
O=C1C=C(Cl)OC1,0.00
O=C1CO/C1=C/Cl,1.27 ± 0.02
O=C(C#CCl)CO,1.70 ± 0.02
O=CC(O)C#CCl,1.90 ± 0.02
O/C=C(/O)C#CCl,2.06 ± 0.02
OC1(C#CCl)CO1,2.64 ± 0.02
OC1OC1=C=CCl,2.65 ± 0.02

---

isomer,energy
C=C=C(C=P)OC,0.00
C#C/C(=C\P)OC,0.10 ± 0.02
C#CC1(OC)CP1,0.17 ± 0.02
C#C[C-](CP)[O+]=C,1.92 ± 0.02

---

isomer,energy
C=C(O)C=[N+]([O-])[O-],0.00
C=C([O-])C[N+](=O)[O-],0.43 ± 0.02
O=NCC(=O)C[O-],0.65 ± 0.02
C=C([O-])CON=O,0.73 ± 0.02

---

isomer,energy
CC1=C(C)C(C)(Br)C1=S,0.00
CC(=C=S)/C(C)=C(/C)Br,0.52 ± 0.03
C/C(=C1/CC1=S)C(C)Br,1.30 ± 0.03
C=C(Br)C1(C)C(C)=C1S,1.58 ± 0.03